Loss of hydrogen fluoride: 10 computed examples (gas phase, no zero-point energy; products apart; closed-shell steps only; from a machine-learned potential, ±0.6 kcal/mol)

(barrier, reaction energy; kcal/mol)
- C#COC(=O)C(C)F → C#COC(=O)C=C.F: 64.9, 10.5
- CN=C=C(N)C(N)(N)F → CN=C=C(N)C(=N)N.F: 35.9, 7.0
- C[C@H]1[C@@H](F)[C@@H]1CO → CC1C=C1CO.F: 79.0, 34.8
- CCC(F)(C=O)C(=N)C#N → C/C=C(/C=O)C(=N)C#N.F: 67.8, 6.2
- F[C@]1(Cl)NC[C@@H]2SC=C21 → ClC1=NCC2SC=C12.F: 44.2, 9.6
- C[C@H]1S[C@@H](C)[C@@H]1C(=N)F → C[C@H]1S[C@@H](C)[C@@H]1C#N.F: 49.7, 4.3
- O=C=C(CF)SCCNO → C=C1SCCN(O)C1=O.F: 27.9, -23.8
- C=C=NC(F)=C=C(F)CN → C#CN=C=C=C(F)CN.F: 74.6, 26.1
- C=C(O)C(F)NC → C=C(O)/C=N/C.F: 44.4, 5.7
- CC1=NCC(O)(F)S1 → CC1=NCC(=O)S1.F: 35.7, -1.7